Computed activation energies (electronic energies, gas phase; relative to separate molecules; from a machine-learned potential)

Reactant: C=C(NC)C(O)COC
Product: CN[C@]1(C)O[C@H]1COC
Barrier: 193 ± 3 kJ/mol

Reactant: C=C(NC)C(O)COC
Product: C=C(/C=C/OC)NC.O
Barrier: 316 ± 3 kJ/mol

Reactant: C=C(NC)C(O)COC
Product: CN[C@]1(C)COC[C@H]1O
Barrier: 354 ± 3 kJ/mol

Reactant: C=C(NC)C(O)COC
Product: C=O.CC/C(=C\O)NC
Barrier: 371 ± 3 kJ/mol

Reactant: C=C(NC)C(O)COC
Product: C=CNC.COCC=O
Barrier: 438 ± 3 kJ/mol

Reactant: C=C(NC)C(O)COC
Product: C=C(C=O)NC.COC
Barrier: 444 ± 3 kJ/mol

Reactant: COC(C)SC(C)=C=O
Product: C=COC.CC(=S)C=O
Barrier: 221 ± 3 kJ/mol

Reactant: COC(C)SC(C)=C=O
Product: CC=C=O.COC(C)=S
Barrier: 270 ± 3 kJ/mol

Reactant: COC(C)SC(C)=C=O
Product: C=CSC(C)=C=O.CO
Barrier: 305 ± 3 kJ/mol

Reactant: CCP1=CC=1CSN
Product: C=C.NSCC1C=P1
Barrier: 183 ± 2 kJ/mol

Reactant: CCP1=CC=1CSN
Product: C=C.NSCC1=PC1
Barrier: 184 ± 2 kJ/mol

Reactant: CCP1=CC=1CSN
Product: CCPC#CCSN
Barrier: 229 ± 9 kJ/mol

Reactant: CCP1=CC=1CSN
Product: CCPC=C=CSN
Barrier: 234 ± 9 kJ/mol

Reactant: CCP1=CC=1CSN
Product: CCP=C=CCSN
Barrier: 356 ± 9 kJ/mol

Reactant: C/C(Cl)=C/CF.C/C=C/CF
Product: C=C[C@H](CF)[C@H](CF)[C@H](C)Cl
Barrier: 166 ± 3 kJ/mol

Reactant: C/C(Cl)=C/CF.C/C=C/CF
Product: C[C@H](/C=C/F)[C@@](C)(Cl)CCF
Barrier: 175 ± 3 kJ/mol

Reactant: C/C(Cl)=C/CF.C/C=C/CF
Product: C/C=C/CF.C=C(Cl)CCF
Barrier: 308 ± 3 kJ/mol

Reactant: BNC(C)(S)/C(C)=C/OC
Product: CO[C@H]1BN[C@@](C)(S)[C@@H]1C
Barrier: 185 ± 3 kJ/mol

Reactant: BNC(C)(S)/C(C)=C/OC
Product: B/N=C(C)\C(C)=C\OC.S
Barrier: 193 ± 3 kJ/mol

Reactant: BNC(C)(S)/C(C)=C/OC
Product: BN[C@]1(C)S[C@@]1(C)COC
Barrier: 236 ± 9 kJ/mol

Reactant: C=C(C#N)SC(S)CC
Product: CCC1S[S+]1[C-](C)C#N
Barrier: 139 ± 9 kJ/mol

Reactant: C=C(C#N)SC(S)CC
Product: CC(=S)C#N.CCC=S
Barrier: 146 ± 3 kJ/mol

Reactant: C=C(C#N)SC(S)CC
Product: CCC1SCC(=C=N)S1
Barrier: 207 ± 3 kJ/mol

Reactant: C=C(C#N)SC(S)CC
Product: C=C(S)C#N.CCC=S
Barrier: 215 ± 3 kJ/mol

Reactant: C=C(C#N)SC(S)CC
Product: C=C(C#N)S[SH+][CH-]CC
Barrier: 236 ± 9 kJ/mol

Reactant: C=C(C#N)SC(S)CC
Product: C=C1SC(CC)SC1=N
Barrier: 245 ± 3 kJ/mol